Calculated reaction energies (electronic energies, gas phase; relative to separate molecules; closed-shell steps only; from a machine-learned potential)

C[N+](C)=CC([N+](=O)[O-])[N+](=O)[O-]

| product | reaction energy (kJ/mol) | kind |
|---|---|---|
| CN(C)/C=C\[N+](=O)O[N+](=O)[O-] | 81 ± 3 | [1,3] shift of a group |

* * *

CCC1=NSCO1

| product | reaction energy (kJ/mol) | kind |
|---|---|---|
| CCC1N=[S+][CH-]O1 | 143 ± 2 | hydrogen shift |
| C/C=C1/NSCO1 | 73 ± 2 | [1,3] hydrogen shift |
| C/C=C1\NSCO1 | 86 ± 2 | [1,3] hydrogen shift |

* * *

CC1=C=CN=C1.C[C@@H]1C[C@@]1(N)S

| product | reaction energy (kJ/mol) | kind |
|---|---|---|
| C[C@@H]1C[C@]1(S)[NH2+][C@@]1(C)[C-]=CN=C1 | -44 ± 9 | addition |
| C[C@@H]1C[C@]1(S)[NH2+][C@]1(C)[C-]=CN=C1 | -38 ± 9 | addition |